Isomers by computed energy, kcal/mol (gas phase, no zero-point energy; best shapes found; machine-learned potential, ±0.6 kcal/mol)

| isomer | energy |
|---|---|
| C=C[C@H]1C[C@H](OC(C)=O)[C@@H](C)C1=O | 0.0 |
| C=C[C@H](C=O)C[C@@H](C=C)OC(C)=O | 26.0 |
| C=CC(C=O)C/C=C/COC(C)=O | 26.8 |

| isomer | energy |
|---|---|
| C=C[C@H](CC)C[C@@H](C=C)[N+](=O)[O-] | 0.0 |
| C=CC(CC)C/C=C/CON=O | 3.1 |
| C=C[C@H](CC)C[C@@H](C=C)ON=O | 3.3 |

| isomer | energy |
|---|---|
| F[C@H]1CC[C@H](CCBr)C1 | 0.0 |
| CC/C=C/CCC(F)Br | 17.6 |
| FC(Br)CCC1CCC1 | 22.5 |

| isomer | energy |
|---|---|
| CCC(Br)C(C)=O | 0.0 |
| CCC(Br)CC=O | 5.1 |
| CC[C@H](Br)[C@@H]1CO1 | 27.7 |

| isomer | energy |
|---|---|
| CCC1(C)CO/C1=C(\N)NC | 0.0 |
| CCC1(C)CO/C1=C(\[NH3+])[N-]C | 44.5 |
| [CH2-][OH+]/C(C(=N)NC)=C(\C)CC | 68.9 |

| isomer | energy |
|---|---|
| CC/C(C)=C(/O)N(C)[SiH3] | 0.0 |
| CN/C(O)=C(/C)C(C)[SiH3] | 12.2 |
| CN[C@H](O)[C@@]1(C)[SiH2][C@H]1C | 25.9 |
| C[NH2+]/C([O-])=C(/C)C(C)[SiH3] | 31.7 |

| isomer | energy |
|---|---|
| C=C[C@H](C)CC[C@@H](Br)C(N)=O | 0.0 |
| NC(=O)C(Br)CCC1CCC1 | 4.3 |
| N=C(O)C(Br)CCC1CCC1 | 17.8 |

| isomer | energy |
|---|---|
| CC(Br)CCCF | 0.0 |
| CC(CBr)CCF | 1.8 |
| FCCCCCBr | 3.1 |

| isomer | energy |
|---|---|
| SC1CCCC=C(c2ccco2)C1 | 0.0 |
| C=C[C@H](S)C[C@H](C=C)c1ccco1 | 22.4 |
| C=C[C@H](c1ccco1)[C@@H]1CC[C@@H]1S | 26.4 |

| isomer | energy |
|---|---|
| C=C[C@H](COC)C[C@@H]1CCOC(=O)C1 | 0.0 |
| C=C[C@H](COC)C[C@H](C=C)CC(=O)O | 7.0 |
| C=C[C@H](COC)CC1=CCO[C@H](O)C1 | 20.8 |